Isomers, calculated energies in kcal/mol (electronic energies, gas phase; best shapes found; machine-learned potential)

CC(OCC(=O)Cl)N(C)O < CO[C@@]1(Cl)CO[C@H](C)N1O < C=CN(O)C(Cl)(CO)OC
0.0, 10.3 ± 0.7, 22.6 ± 0.7

---

C=C1CCC(C=O)C1 < C=C(C)CCC=C=O < C=C1CCC=COC1 < C[C@@]12CC[C@]1(C=O)C2 < O[C@@H]1CC2=CC[C@H]1C2 < O[C@@H]1CC2=C[C@H]1CC2
0.0, 15.1 ± 0.3, 15.9 ± 0.3, 20.9 ± 0.3, 48.8 ± 0.3, 74.2 ± 2.0

---

CSC1(C)CCOC(=O)C1 < CSC(C)(C=C=O)CCO < CSC(C)(C#CO)CCO
0.0, 32.1 ± 0.7, 62.7 ± 0.7

---

C[C@@H]1CC[C@@]2(CS2)[C@@]1(C)CCl < C[C@@H]1CC=C(CS)[C@@]1(C)CCl < C[C@@H]1CC[C@@]2(CS)[C@H](Cl)[C@@]12C
0.0, 1.5 ± 0.8, 8.3 ± 0.8

---

CS[C@@H]1CN[C@H](C)C1=O < CS[C@@H]1CN=C(C)[C@H]1O < CSC1=C(O)C(C)NC1 < C/C=N\C/C(=C/O)SC < CS[C@@H]1CN2[C@H](C)[C@]12O
0.0, 3.1 ± 0.6, 6.9 ± 0.6, 21.1 ± 0.6, 41.3 ± 0.6

---

CCN[C@@H](Cl)[C@H](C)Cl < CC(Cl)CNCCCl < ClCCCNCCCl < CC(Cl)C[NH2+]C[CH-]Cl
0.0, 5.7 ± 0.6, 8.7 ± 0.6, 65.7 ± 0.6